Computed reactions, easiest found (gas phase, electronic energies; products apart; closed-shell steps only; ±0.7 kcal/mol)

Reactant: CCC#CC(N)N
Product: CCC#CC=N.N
Reaction energy: 11.0 kcal/mol
Barrier: 58.7 kcal/mol

Reactant: CCC#CC(N)N
Product: C#CCC.N=CN
Reaction energy: 10.1 kcal/mol
Barrier: 62.3 kcal/mol

Reactant: CCC#CC(N)N
Product: CC=C=C=C(N)N.[H][H]
Reaction energy: 32.8 kcal/mol
Barrier: 79.2 kcal/mol

Reactant: CCC#CC(N)N
Product: CC/C=C1/NC1N
Reaction energy: 6.7 kcal/mol
Barrier: 90.2 kcal/mol

* * *

Reactant: C/N=C(/SNCO)C(F)=S
Product: C=NS/C(=N/C)C(F)=S.O
Reaction energy: 17.4 kcal/mol
Barrier: 50.0 kcal/mol

Reactant: C/N=C(/SNCO)C(F)=S
Product: C/N=C(/SN)C(F)=S.C=O
Reaction energy: 20.3 kcal/mol
Barrier: 52.1 kcal/mol

Reactant: C/N=C(/SNCO)C(F)=S
Product: CNC(=S)C(F)=S.N=CO
Reaction energy: -13.2 kcal/mol
Barrier: 53.1 kcal/mol

Reactant: C/N=C(/SNCO)C(F)=S
Product: C=N[C@]1(SNCO)S[C@H]1F
Reaction energy: 10.9 kcal/mol
Barrier: 54.8 kcal/mol

Reactant: C/N=C(/SNCO)C(F)=S
Product: C=NC(=C=S)SNCO.F
Reaction energy: 24.1 kcal/mol
Barrier: 71.8 kcal/mol

* * *

Reactant: S=C(Br)CCCC1[BH2-][OH+]C1
Product: BO.C=CCCCC(=S)Br
Reaction energy: -20.8 kcal/mol
Barrier: 17.9 kcal/mol

Reactant: S=C(Br)CCCC1[BH2-][OH+]C1
Product: Br.S=C=CCCC1[BH2-][OH+]C1
Reaction energy: 24.1 kcal/mol
Barrier: 42.5 kcal/mol

Reactant: S=C(Br)CCCC1[BH2-][OH+]C1
Product: BOCCCCCC(=S)Br
Reaction energy: -34.6 kcal/mol
Barrier: 56.3 kcal/mol

Reactant: S=C(Br)CCCC1[BH2-][OH+]C1
Product: S/C(Br)=C\CCC1[BH2-][OH+]C1
Reaction energy: 5.0 kcal/mol
Barrier: 64.6 kcal/mol